[R]C=CC#N with isoprene ([4+2] cycloaddition): computed barriers against R (gas phase, no zero-point energy; relative to separate molecules; lowest routes found; from a machine-learned potential, ±0.8 kcal/mol)

R = dimethylphosphino: C=CC(=C)C.CP(C)/C=C/C#N → CC1=CC[C@@H](P(C)C)[C@H](C#N)C1

| R | barrier (kcal/mol) | reaction energy (kcal/mol) |
|---|---|---|
| ethynyl | 19.6 | -42.6 |
| H | 20.0 | -45.2 |
| bromo | 20.1 | -48.0 |
| dimethylphosphino | 20.1 | -42.1 |
| fluoromethyl | 20.6 | -45.5 |
| methyl | 22.0 | -43.4 |
| cyclopropyl | 25.2 | -42.1 |